[4+2] cycloaddition, calculated barrier (electronic energies, gas phase; relative to separate molecules; machine-learned potential, ±0.8 kcal/mol)

(barrier; kcal/mol)
C=C(C)C=N.NC(=S)C1=CS1 → CC1=CN[C@@]2(C(N)=S)S[C@H]2C1: 5
C=C(C)C=N.NC(=S)C1=CS1 → CC1=CN[C@@H]2S[C@]2(C(N)=S)C1: 7
C=C(F)N=O.FC1=CN=CC1 → FC1=NO[C@@]2(F)CC=N[C@H]2C1: 13
N=C1C=NC=N1.S=CC#CCl → N=C1N=CN2SC=C=C(Cl)C12: 14
N=C1C=NC=N1.S=CC#CCl → N=C1N=CN2C(Cl)=C=CSC12: 16
C=C(C)C=N.NC(=S)C1=CS1 → C[C@@]1(C=N)CSC(N)=C2S[C@H]21: 17
CC(=S)/N=C/S.Cc1cnc[nH]1 → CC1=N[C@@H](S)[C@@H]2N=CN[C@]2(C)S1: 18
N=C1C=NC=N1.S=CC#CCl → N=C1[C@@H]2N=CN1S[C@H]2C#CCl: 21
C=C(O)C=C=N.FC1=NCC=C1 → N=C1C=C(O)C[C@@H]2CN=C(F)[C@H]12: 26
C#CC#CNC.C=C1PC1C=S → CNC1=C=C=C[C@@]2(C1)P[C@@H]2C=S: 28
CC1=CCCP1.N=C(Cl)C=O → C[C@@]12OC=C(Cl)N[C@@H]1CCP2: 32
C=C1CN=C1F.N=CC(Br)CO → OC[C@@H](Br)[C@H]1NCC2=C(F)N1C2: 47